[R]c1ccccn1 with 1,3-butadiene ([4+2] cycloaddition): computed barriers for 5 substituents R (gas phase, no zero-point energy; relative to separate molecules; lowest routes found; from a machine-learned potential, ±0.8 kcal/mol)

R = methoxy: C=CC=C.COc1ccccn1 → COC1=C[C@@H]2CC=CC[C@@H]2C=N1

| R | barrier (kcal/mol) | reaction energy (kcal/mol) |
|---|---|---|
| fluoromethyl | 36.4 | -10.5 |
| H | 36.7 | -10.1 |
| fluoro | 38.2 | -7.5 |
| carboxymethyl | 38.8 | -9.4 |
| methoxy | 40.7 | -3.9 |